Computed barriers and reaction energies (gas phase, no zero-point energy; relative to separate molecules)

reactant: C#Cc1n[c:3](O)[cH:4]o1.n1nc([OH:1])[n:2]o1
product: C#CC1=N[C:3](O)([n:2]2onnc2=[O:1])[CH2:4]O1
bonds: broken O1–H5; formed N2–C3, H5–C4
barrier: 22.2 ± 1.0 kcal/mol
reaction energy: -4.6 ± 1.0 kcal/mol

reactant: O[c:1]1nno[n:2]1.Oc1coc(C#[CH:3])[n:4]1
product: OC1=COC2=C=[CH:3][N:2]3ON=N[C:1]3(O)[N:4]21
bonds: formed C1–N4, N2–C3
barrier: 41.1 ± 1.0 kcal/mol
reaction energy: +31.5 ± 1.0 kcal/mol

reactant: Oc1coc([C:3]#[CH:2])n1.n1nc([OH:1])no1
product: Oc1coc([C:3]([O:1]c2nnon2)=[CH2:2])n1
bonds: broken O1–H4; formed O1–C3, H4–C2
barrier: 47.7 ± 1.0 kcal/mol
reaction energy: -29.4 ± 1.0 kcal/mol

reactant: Oc1coc([C:3]#[CH:2])n1.n1nc([OH:1])no1
product: Oc1coc(/[CH:3]=[CH:2]/[O:1]c2nnon2)n1
bonds: broken O1–H4; formed O1–C2, H4–C3
barrier: 50.5 ± 1.0 kcal/mol
reaction energy: -31.0 ± 1.0 kcal/mol

reactant: NC[C:3]1=C[CH:2]1C=[CH2:1]
product: NC[C:3]1=C[CH:2]=C[CH2:1]1
bonds: broken C2–C3; formed C1–C3
barrier: 43.9 ± 2.1 kcal/mol
reaction energy: -51.0 ± 0.5 kcal/mol

reactant: N[CH2:4]C1=[CH:3]C1[CH:2]=[CH2:1]
product: N/[CH:4]=C1\[C@@H]2[C@@H:2]([CH3:1])[C@H:3]12
bonds: broken C4–H5; formed C1–H5, C2–C3
barrier: 51.4 ± 0.5 kcal/mol
reaction energy: -2.7 ± 0.5 kcal/mol

reactant: NCC1=[CH:3][CH:2]1C=[CH2:1]
product: NCC1=[CH:3][CH2:1]C=[CH:2]1
bonds: broken C2–C3; formed C1–C3
barrier: 60.1 ± 0.5 kcal/mol
reaction energy: -51.1 ± 0.5 kcal/mol

reactant: C1=C(C[NH2:3])C1[CH:2]=[CH2:1]
product: C1=C2C[NH:3][C@H:2]([CH3:1])[C@@H]12
bonds: broken N3–H4; formed C1–H4, C2–N3
barrier: 74.7 ± 0.5 kcal/mol
reaction energy: +5.0 ± 0.5 kcal/mol

reactant: C=CC1[CH:1]=[C:2]1C[NH2:3]
product: C=C[C@H]1[CH2:1][C@@:2]12C[NH:3]2
bonds: broken N3–H4; formed C1–H4, C2–N3
barrier: 78.8 ± 0.5 kcal/mol
reaction energy: -4.2 ± 0.5 kcal/mol